Computed reactions and their energies (electronic energies, gas phase; products apart; closed-shell steps only; ±0.7 kcal/mol)

CCC[C@@H:1](C)[C@H:2](CC)[O:3]C>>CCC/[C:1](C)=[CH:2]/CC.C[OH:3]
broken C1-H4, C2-O3; formed O3-H4
energy change 15.5 kcal/mol

CCC[C@@H](C)[C@H:1](CC)[O:2][CH3:3]>>CCCC(C)[CH2:1]CC.[O:2]=[CH2:3]
broken C1-O2, C3-H4; formed C1-H4
energy change 11.0 kcal/mol


C/N=C1\C([OH:4])=C(C)[CH2:3][O:2]C1=[S:1]>>C/N=C(/C([SH:1])=[O:2])C(C(C)=[CH2:3])=[O:4]
broken O2-C3, O4-H5; formed S1-H5
energy change -10.2 kcal/mol

C[C:2]1=C(O)/C(=N\[CH3:1])C(=S)OC1>>C[CH:2]1COC(=S)C(N=[CH2:1])=C1O
broken C1-H3; formed C2-H3
energy change -14.2 kcal/mol

CC1=C(O)/C(=N\[CH3:1])[C:2](=S)[O:3]C1>>C/C(C[OH:3])=C(\O)C(N=[CH2:1])=[C:2]=S
broken C1-H4, C2-O3; formed O3-H4
energy change 21.4 kcal/mol


O=C1[C@H]([PH2:1])[C@H:2]2[O:3][C@@:4]12F>>O=C(C1[PH:1][CH2:2]1)[C:4](F)=[O:3]
broken P1-H5, C2-O3, C2-C4; formed P1-C2, C2-H5
energy change -48.1 kcal/mol